Calculated relative energies of isomers, eV (gas phase, electronic energies; best shapes found; ±0.02 eV)

CN1CC(F)C(C)(C)C1=O < C/N=C/C(F)C(C)(C)C=O < C=NCC(F)C(C)(C)C=O
0.00, 1.50, 1.60

C=C1OCN=C1N < C=C1OCNC1=N < C=C(C#N)OCN < C=NC(=N)C(=C)O < Cc1oc[nH+]c1[NH-] < C#CC(=N)NCO < C1NC2=C(CN2)O1
0.00, 0.38, 0.70, 0.73, 1.32, 1.33, 2.85